Calculated reactions, lowest barriers found (gas phase, no zero-point energy; reactants and products apart; ±0.8 kcal/mol)

**CCC1C2=C1C2.ClC1CC=CC1**
- CC[C@@H]1[C@H]2C[C@@]12[C@@H]1C=C[C@@H](Cl)C1: barrier 7.0 kcal/mol   reaction energy -77.5 kcal/mol  (addition)
- CC[C@H]1C2=C1[C@H]2[C@@H]1CC[C@@H](Cl)C1: barrier 88.3 kcal/mol   reaction energy -25.7 kcal/mol  (addition)


**CC[C@@H](O)/N=N/[C@@](C)(O)NC**
- CCC(O)/N=N/C(C)=O.CN: barrier 41.9 kcal/mol   reaction energy 14.2 kcal/mol  (loss of methylamine)
- CCC(O)/N=N/C(C)=N/C.O: barrier 59.2 kcal/mol   reaction energy 14.7 kcal/mol  (loss of water)


**CCC(=C=CC(C)=N)N(C)O**
- CCC(/C=C/C(C)=N)=[N+](\C)[O-]: barrier 19.5 kcal/mol   reaction energy -20.7 kcal/mol  ([1,4] hydrogen shift)
- C#CC(CC)N(C)O.C=C=N: barrier 78.5 kcal/mol   reaction energy 40.8 kcal/mol
- CCC1(N(C)O)C=CC(C)=N1: barrier 98.1 kcal/mol   reaction energy -26.8 kcal/mol


**CCC(BCBr)=C(C)C**
- CCC(CBBr)=C(C)C: barrier 37.8 kcal/mol   reaction energy -20.2 kcal/mol
- CCC(B(C)Br)=C(C)C: barrier 40.0 kcal/mol   reaction energy -31.6 kcal/mol
- C.C=C(C)C(=C)BCBr: barrier 80.2 kcal/mol   reaction energy 20.6 kcal/mol  (loss of methane)